Calculated relative energies of isomers, kcal/mol (gas phase, no zero-point energy; best shapes found; ±0.6 kcal/mol)

| isomer | energy |
|---|---|
| CC1NC([S-])=C1[N+](C)=S | 0.0 |
| CC(=N)C(=C=S)N(C)S | 11.0 |
| CC1=C(N(C)S)C(=S)N1 | 17.2 |
| CC1NC2=C1N(C)SS2 | 19.5 |
| CC1=C(N(C)S)C(S)=N1 | 44.8 |

---

| isomer | energy |
|---|---|
| FC1=CCC=C1S | 0.0 |
| FC1=C(S)C=CC1 | 1.5 |
| FC12CCC=C1S2 | 38.3 |

---

| isomer | energy |
|---|---|
| CCC(=O)C(N)Br | 0.0 |
| CCC(O)C(=N)Br | 8.5 |
| CC[C@H]1O[C@]1(N)Br | 26.6 |

---

| isomer | energy |
|---|---|
| C=N[C@H]1COC[C@]1(C)N | 0.0 |
| C[C@]12COC[C@@H]1NCN2 | 8.5 |
| C/N=C/COCC(C)=N | 11.1 |
| C=C(N)COC/C=N/C | 13.3 |
| C=N[C@H]1CO[CH-][C@]1(C)[NH3+] | 72.9 |

---

| isomer | energy |
|---|---|
| C/C=N/c1cccs1 | 0.0 |
| C=CNc1cccs1 | 5.8 |
| C=C/N=C1\CC=CS1 | 15.1 |
| c1csc(N2CC2)c1 | 22.0 |
| C1=C[C@]2(SC1)[C@@H]1CN12 | 49.7 |

---

| isomer | energy |
|---|---|
| C=C(C)SC(C)C(C)=O | 0.0 |
| C=C1OC[C@H](C)S[C@@H]1C | 3.7 |
| C/C=C1\CSC(C)CO1 | 4.6 |
| C=CC(=C)OCC(C)S | 18.8 |
| C=C=C(C)SC(C)CO | 29.3 |

---

| isomer | energy |
|---|---|
| C[Si](C)(C)N1CC1C(N)=O | 0.0 |
| C[Si](C)(C)/N=C\C=C(\N)O | 7.2 |
| C[Si](C)(C)N1CC1C(=N)O | 12.7 |
| C[Si](C)(C)N1C/C1=C(/N)O | 39.0 |
| C[Si](C)(C)[NH+]1[CH-]C1C(N)=O | 48.0 |

---

| isomer | energy |
|---|---|
| CS/N=C/CON=O | 0.0 |
| CS/N=C/C=[N+](/[O-])O | 4.0 |
| CSN1CC1ON=O | 18.0 |
| CSN1CC1[N+](=O)[O-] | 18.5 |
| CSN1C/C1=[N+](/[O-])O | 48.2 |

---

| isomer | energy |
|---|---|
| OCCC1CN1c1ccc(Cl)cc1 | 0.0 |
| OC[C@H]1[C@H]2C=C(Cl)CC=C2N2C[C@@H]12 | 20.6 |
| [CH2-]/[N+](=C/CCO)c1ccc(Cl)cc1 | 29.3 |

---

| isomer | energy |
|---|---|
| N#CC1=C(Cl)COC1F | 0.0 |
| N#CC1=COCC1(F)Cl | 1.8 |
| N#C/C(C=O)=C(\F)CCl | 6.5 |
| N#CC1=C(F)COC1Cl | 6.9 |
| N#C/C(C=O)=C(\Cl)CF | 9.2 |